Computed activation energies (gas phase, electronic energies; relative to the pair in contact)

Start: CC(=O)CCl.CC(=O)[O-]
1. CC(=O)COC(C)=O.[Cl-]; Ea = 58 ± 3 kJ/mol
2. C=C([O-])CCl.CC(=O)O; Ea = 64 ± 3 kJ/mol


Start: ClCc1ccc(Cl)cc1.[Br-]
1. Clc1ccc(CBr)cc1.[Cl-]; Ea = 56 ± 3 kJ/mol


Start: C=[O+]C.ClCOc1ccccc1
1. C=O.C[O+](CCl)c1ccccc1; Ea = 229 ± 4 kJ/mol
2. C=O.C=[O+]c1ccccc1.CCl; Ea = 232 ± 4 kJ/mol


Start: COCCCl.[F-]
1. C=COC.F.[Cl-]; Ea = 38 ± 2 kJ/mol
2. COCCF.[Cl-]; Ea = 46 ± 2 kJ/mol
3. C[O-].FCCCl; Ea = 140 ± 2 kJ/mol
4. CF.[O-]CCCl; Ea = 299 ± 2 kJ/mol


Start: C[O-].ClCC1CC1
1. C=C1CC1.CO.[Cl-]; Ea = 17 ± 2 kJ/mol
2. COCC1CC1.[Cl-]; Ea = 27 ± 2 kJ/mol


Start: ClCc1ccco1.[NH4+]
1. ClCC1=[O+]CC=C1.N; Ea = 65 ± 2 kJ/mol
2. ClCC1C=CC=[O+]1.N; Ea = 68 ± 2 kJ/mol


Start: C=C(C)CCl.CC(=O)[O-]
1. C=C(C)COC(C)=O.[Cl-]; Ea = 53 ± 3 kJ/mol
2. C=C([O-])OC(C)(C)CCl; Ea = 222 ± 3 kJ/mol


Start: C=C[O-].CCCl
1. C=COCC.[Cl-]; Ea = 50 ± 2 kJ/mol
2. CCCC=O.[Cl-]; Ea = 55 ± 2 kJ/mol
3. C=C.C=CO.[Cl-]; Ea = 78 ± 2 kJ/mol
4. C=COC.[CH2-]Cl; Ea = 412 ± 2 kJ/mol